Calculated reactions (electronic energies, gas phase; relative to separate molecules; products in contact; closed-shell steps only; ±3 kJ/mol)

COC(C=[CH2:4])=[CH2:3].CO[CH2:1][Cl:2] → CO/C(=C\[CH2:4][CH2:1]OC)[CH2:3][Cl:2] (two become one): broken C1-Cl2; formed C1-C4, Cl2-C3; barrier 171 kJ/mol; ΔE -68 kJ/mol

C=C(OC)[CH:3]=[CH2:4].ClC[c:1]1cc[cH:2]s1 → C=C(OC)[C@H:3]1[C@H:2]2C=C[C@:1](CCl)(S2)[CH2:4]1 ([4+2] cycloaddition): formed C1-C4, C2-C3; barrier 136 kJ/mol; ΔE -30 kJ/mol

CN(C)[CH:3]=[CH2:2].ClCCC[OH:1] → CN(C)[CH2:3][CH2:2][O:1]CCCCl (addition): broken O1-H4; formed O1-C2, H4-C3; barrier 275 kJ/mol; ΔE -39 kJ/mol

CN(C)[CH:3]=[CH2:2].O[CH2:1]CCCl → CN(C)[C@@H:3]([C@H:1](O)CCCl)[CH3:2] (addition): broken C1-H4; formed C1-C3, H4-C2; barrier 310 kJ/mol; ΔE -104 kJ/mol

CN(C)[CH:4]=[CH2:3].C[Si](C)(C)[CH2:1][Cl:2] → CN(C)[CH:4]([Cl:2])[CH2:3][CH2:1][Si](C)(C)C (two become one): broken C1-Cl2; formed C1-C3, Cl2-C4; barrier 238 kJ/mol; ΔE -110 kJ/mol

C[N:3](C)C=[CH2:2].C[Si](C)(C)[CH2:1]Cl → C[Si](C)(C)[CH:1](Cl)[CH2:2][CH-][NH+:3](C)C (addition): broken C1-H4; formed C1-C2, H4-N3; barrier 270 kJ/mol; ΔE 153 kJ/mol

CN(C)[CH:3]=[CH2:2].C[Si](C)(CCl)[CH3:1] → CN(C)[CH2:3][CH2:2][CH2:1][Si](C)(C)CCl (addition): broken C1-H4; formed C1-C2, H4-C3; barrier 399 kJ/mol; ΔE -64 kJ/mol

CC[CH2:1]Cl.CN(C)[CH:3]=[CH2:2] → CC[C@@H:1](Cl)[C@H:3](N(C)C)[CH3:2] (addition): broken C1-H4; formed C1-C3, H4-C2; barrier 270 kJ/mol; ΔE -78 kJ/mol

CC[CH2:1]Cl.CN(C)[CH:3]=[CH2:2] → CC[C@@H:1](Cl)[C@@H:3](N(C)C)[CH3:2] (addition): broken C1-H4; formed C1-C3, H4-C2; barrier 276 kJ/mol; ΔE -84 kJ/mol

C=CN(C)[CH3:3].CC[CH2:1][Cl:2] → C=C[N+](C)=[CH2:3].CC[CH3:1].[Cl-:2] (loss of chloride): broken C1-Cl2, C3-H4; formed C1-H4; barrier 290 kJ/mol; ΔE 88 kJ/mol

C[CH2:1]CCl.C[N:3](C)C=[CH2:2] → C[CH:1](CCl)[CH2:2][CH-][NH+:3](C)C (addition): broken C1-H4; formed C1-C2, H4-N3; barrier 319 kJ/mol; ΔE 155 kJ/mol

CC[CH2:1]Cl.CN(C)[CH:3]=[CH2:2] → CC[CH:1](Cl)[CH2:2][CH2:3]N(C)C (addition): broken C1-H4; formed C1-C2, H4-C3; barrier 380 kJ/mol; ΔE -89 kJ/mol

CN(C)[CH:4]=[CH2:3].ClC[c:1]1cc[cH:2]s1 → CN(C)[C@H:4]1[C@H:2]2C=C[C@:1](CCl)(S2)[CH2:3]1 ([4+2] cycloaddition): formed C1-C3, C2-C4; barrier 140 kJ/mol; ΔE -13 kJ/mol

CN(C)[CH:4]=[CH2:3].Cl[CH2:1]c1scc[cH:2]1 → CN(C)[C@@H:4]([C@@H:2]1C=CS/C1=[CH:1]\Cl)[CH3:3] (addition): broken C1-H5; formed C2-C4, H5-C3; barrier 163 kJ/mol; ΔE -11 kJ/mol

CN(C)[CH:4]=[CH2:3].c1csc([CH2:1][Cl:2])c1 → CN(C)[CH:4]([Cl:2])[CH2:3][CH2:1]c1cccs1 (two become one): broken C1-Cl2; formed C1-C3, Cl2-C4; barrier 188 kJ/mol; ΔE -122 kJ/mol

CN(C)[CH:3]=[CH2:2].ClCc1cc[cH:1]s1 → CN(C)[CH:3]([c:1]1ccc(CCl)s1)[CH3:2] (addition): broken C1-H4; formed C1-C3, H4-C2; barrier 233 kJ/mol; ΔE -91 kJ/mol

CN(C)[CH:3]=[CH2:2].ClCc1scc[cH:1]1 → CN(C)[CH:3]([c:1]1ccsc1CCl)[CH3:2] (addition): broken C1-H4; formed C1-C3, H4-C2; barrier 250 kJ/mol; ΔE -93 kJ/mol